Easiest reactions found, calculated (electronic energies, gas phase; relative to separate molecules; products apart, ions in contact; closed-shell steps only)

**CCC=C=N/C(F)=C\F**
- CC[C@H]1C#[N+][C-](F)[C@@H]1F: barrier 244 ± 3 kJ/mol, ΔE = 142 ± 9 kJ/mol
- C\C=C/C=N/C(F)=C\F: barrier 289 ± 3 kJ/mol, ΔE = -59 ± 3 kJ/mol

* * *

**C=C(F)C(CC)OCO**
- CC/C=C(/C)F.O=CO: barrier 192 ± 3 kJ/mol, ΔE = -52 ± 3 kJ/mol
- C=C(F)C(O)CC.C=O: barrier 204 ± 3 kJ/mol, ΔE = 71 ± 3 kJ/mol
- CC/C=C(\C)F.O=CO: barrier 212 ± 3 kJ/mol, ΔE = -47 ± 3 kJ/mol
- CC[C@H]1OCO[C@@]1(C)F: barrier 237 ± 3 kJ/mol, ΔE = -83 ± 3 kJ/mol
- C/C(F)=C\OCO.C=C: barrier 276 ± 3 kJ/mol, ΔE = 127 ± 3 kJ/mol
- CC[C@H]1OCOC[C@@H]1F: barrier 347 ± 3 kJ/mol, ΔE = -44 ± 3 kJ/mol

* * *

**C=C/N=C1\CN1.NN1OON2CN12**
- C=C[N-]C1CN1.NN1OON2C=[N+]12: barrier 260 ± 9 kJ/mol, ΔE = 207 ± 9 kJ/mol